Computed activation energies (gas phase, no zero-point energy; from a machine-learned potential, ±0.7 kcal/mol)

C=NC(/N=C(/C(C)=N)[CH3:2])=[O:1] → C=N/C(=N/C(C(C)=N)=[CH2:2])[OH:1] ([1,5] hydrogen shift): broken C2–H3; formed O1–H3; barrier 35.5 kcal/mol

C=[N:1][C:2](=O)/N=C(/C(C)=N)[CH3:3] → C=[NH:1].CC(=N)C(N=[C:2]=O)=[CH2:3] (fragmentation): broken N1–C2, C3–H4; formed N1–H4; barrier 39.8 kcal/mol

C=NC(=O)/N=C(\C)C([CH3:1])=[NH:2] → C=NC(=O)/N=C(\C)C(=[CH2:1])[NH2:2] ([1,3] hydrogen shift): broken C1–H3; formed N2–H3; barrier 69.8 kcal/mol